Lowest calculated barriers found (electronic energies, gas phase; reactants and products apart; closed-shell steps only)

product, barrier, reaction energy (kJ/mol)

**CBC(C)(OP)C1CC1**
CBCC/C=C(\C)OP	98 ± 3	-42 ± 3
CBC(C)=C1CC1.OP	267 ± 3	+76 ± 3
C=CCC(C)(BC)OP	268 ± 3	-21 ± 3

**Br.CC(C)C1=CC(=O)NC1=O**
CC(C)C1=CC(=O)NC1(O)Br	65 ± 3	+14 ± 3  (addition)
CC(C)C1=C(O)NC(=O)C1Br	120 ± 3	+32 ± 3  (addition)
CC(C)C1(Br)CC(=O)NC1=O	152 ± 3	-71 ± 3  (addition)
CC(C)[C@H]1C(=O)NC(=O)[C@@H]1Br	183 ± 3	-62 ± 3  (addition)

**C=CC=C.CN=C=N**
C=CC(C)N(C)C#N	130 ± 2	-94 ± 2  (addition)
C/N=C1\CC=CCN1	153 ± 2	-140 ± 2  ([4+2] cycloaddition)
C=CCCC(=N)N=C	154 ± 2	-71 ± 2  (addition)
C/C=C/CN(C)C#N	213 ± 3	-93 ± 2  (addition)
C/C=C\CCN=C=N	214 ± 9	-94 ± 2  (addition)
C=CCCN=C=NC	254 ± 2	-63 ± 2  (addition)
C=CC=C.CNC#N	259 ± 2	-15 ± 2  (hydrogen shift, carried by another molecule)

**C/C(N)=C(/Br)C(C)C**
CC(=N)C(Br)C(C)C	289 ± 2	-9 ± 2  ([1,3] hydrogen shift)